Isomers, calculated energies in kcal/mol (electronic energies, gas phase; best shapes found; machine-learned potential, ±0.7 kcal/mol)

FC(F)(F)C1C=CCC1 < C=C(C)/C=C/C(F)(F)F < FC(F)(F)/C=C/C1CC1
0.0, 13.9, 26.1

---

C=NC(=N)C(=C=C=O)CCC < C=NC1=NC1(C=C=O)CCC < C=NC(=N)/C(C#CO)=C/CC
0.0, 12.4, 13.4